Easiest reactions found, calculated (gas phase, no zero-point energy; ±0.03 eV)

C/N=C1\CC(CNC)C1=O

| product | barrier (eV) | reaction energy (eV) | kind |
|---|---|---|---|
| C=CC/C(=N\C)C(=O)NC | 2.19 | -1.12 |  |
| C/N=C\CC1CN(C)C1=O | 2.89 | -0.67 |  |
| C/N=C\CC(=C=O)CNC | 3.24 | 0.26 |  |
| C/N=C1\CC(CNC)=C1O | 3.53 | 0.30 |  |